Computed reactant, transition state and product (gas phase, no zero-point energy; from a machine-learned potential, ±0.6 kcal/mol)

OC(O)NN=C=S → O.O=CNN=C=S (loss of water)

11
reactant, positions in Å
O 0.58 1.56 0.20
C 1.02 0.27 -0.16
O 1.77 0.40 -1.30
N -0.04 -0.64 -0.50
N -0.87 -0.80 0.61
C -1.99 -1.24 0.70
S -3.44 -1.79 0.98
H 0.16 1.51 1.06
H 1.57 -0.18 0.67
H 2.16 1.28 -1.28
H -0.57 -0.25 -1.27

11
transition state, 40.3 kcal/mol above the reactant
O 0.68 1.73 0.10
C 1.05 -0.02 -0.17
O 1.81 0.33 -1.16
N -0.09 -0.70 -0.48
N -0.93 -0.97 0.58
C -2.09 -1.32 0.55
S -3.58 -1.77 0.67
H 1.08 2.09 0.90
H 1.44 -0.28 0.82
H 1.52 1.44 -0.78
H -0.54 -0.42 -1.34

11
product, -9.7 kcal/mol relative to the reactant
O 0.24 2.21 -0.60
C 1.39 -0.64 0.08
O 2.17 0.22 -0.27
N 0.05 -0.47 0.10
N -0.74 -1.48 0.55
C -1.95 -1.51 0.67
S -3.48 -1.71 0.89
H 0.18 2.86 -1.31
H 1.69 -1.64 0.41
H 1.13 1.84 -0.64
H -0.35 0.43 -0.16

Changing bonds at start, saddle and product (Å; atoms numbered as listed): O1-C2 1.40, 1.81, 3.15; O3-H10 0.96, 1.21, 1.96; O1-H10 2.18, 1.25, 0.97


CC1(F)CN(O)C1=O → CC1(F)C[N+]([O-])=C1O ([1,4] hydrogen shift)

14
reactant, positions in Å
C 0.84 1.42 0.70
C 0.76 0.06 0.08
F 2.02 -0.46 -0.07
C -0.11 -0.10 -1.19
N -0.83 -1.12 -0.44
O -2.10 -1.60 -0.70
C -0.23 -0.92 0.76
O -0.50 -1.30 1.87
H 1.30 1.34 1.69
H -0.16 1.84 0.82
H 1.43 2.08 0.08
H -0.71 0.78 -1.44
H 0.41 -0.49 -2.07
H -2.50 -1.67 0.19

14
transition state, 26.4 kcal/mol above the reactant
C 0.75 1.39 0.68
C 0.76 0.03 0.04
F 2.05 -0.42 -0.05
C -0.05 -0.11 -1.30
N -0.85 -1.12 -0.56
O -2.11 -1.51 -0.45
C -0.25 -0.96 0.59
O -0.93 -1.31 1.61
H 1.17 1.32 1.68
H -0.27 1.76 0.76
H 1.34 2.09 0.09
H -0.62 0.78 -1.55
H 0.48 -0.52 -2.15
H -1.86 -1.55 0.89

14
product, 12.0 kcal/mol relative to the reactant
C 0.71 1.45 0.66
C 0.65 0.08 0.04
F 1.93 -0.45 0.01
C -0.08 -0.07 -1.32
N -1.02 -0.97 -0.60
O -2.08 -1.56 -0.95
C -0.39 -0.87 0.53
O -0.71 -1.41 1.71
H 1.09 1.38 1.68
H -0.28 1.90 0.68
H 1.38 2.09 0.08
H -0.58 0.82 -1.70
H 0.49 -0.58 -2.09
H -1.51 -1.93 1.57

Changing bonds at start, saddle and product (Å; atoms numbered as listed): O6-H14 0.97, 1.36, 2.61; O8-H14 2.64, 1.20, 0.97


C/N=C(\N)C[BH2-][N+]1(C)NC1F → C/N=C(\N)C[BH2-]N/[N+](C)=C\F

25
reactant, positions in Å
B -1.66 -0.53 0.44
C -1.43 0.48 -0.81
C -0.22 1.34 -0.67
N -0.41 2.50 0.05
N 0.90 0.99 -1.19
C 2.02 1.88 -0.96
H -2.57 -1.30 0.26
H -1.74 0.03 1.52
H -2.32 1.11 -0.89
H -1.34 -0.08 -1.74
H -1.23 2.52 0.64
H 0.39 2.96 0.44
H 2.27 1.99 0.10
H 1.83 2.88 -1.36
H 2.90 1.48 -1.46
C 0.76 -0.98 1.45
N -0.33 -1.47 0.60
N -0.54 -2.94 0.82
C 0.02 -2.43 -0.39
F -0.73 -2.46 -1.50
H 1.58 -1.70 1.46
H 0.37 -0.84 2.45
H 1.10 -0.03 1.03
H -1.54 -3.05 0.67
H 1.06 -2.60 -0.60

25
transition state, 70.4 kcal/mol above the reactant
B -1.60 -0.57 0.52
C -1.40 0.49 -0.68
C -0.23 1.42 -0.53
N -0.51 2.62 0.08
N 0.93 1.08 -0.96
C 2.00 2.04 -0.75
H -2.59 -1.24 0.36
H -1.49 -0.13 1.63
H -2.32 1.08 -0.70
H -1.32 0.00 -1.65
H -1.37 2.68 0.59
H 0.25 3.15 0.47
H 2.19 2.24 0.31
H 1.79 3.00 -1.24
H 2.92 1.65 -1.17
C 0.84 -1.32 1.29
N -0.32 -1.75 0.47
N -0.92 -2.86 1.10
C 0.10 -1.97 -0.89
F -0.79 -2.67 -1.59
H 1.58 -2.12 1.30
H 0.47 -1.13 2.29
H 1.25 -0.42 0.83
H -1.47 -3.30 0.36
H 1.13 -2.22 -1.08

25
product, 5.1 kcal/mol relative to the reactant
B -1.82 -0.76 0.82
C -1.73 0.29 -0.44
C -0.56 1.21 -0.40
N -0.75 2.33 0.40
N 0.53 0.97 -1.04
C 1.60 1.94 -0.88
H -2.93 -1.23 0.94
H -1.44 -0.25 1.87
H -2.64 0.90 -0.43
H -1.72 -0.24 -1.39
H -1.50 2.26 1.07
H 0.06 2.82 0.72
H 1.94 2.02 0.17
H 1.30 2.94 -1.21
H 2.45 1.63 -1.47
C 1.20 -1.18 1.18
N 0.37 -1.79 0.15
N -0.92 -2.06 0.51
C 0.87 -2.02 -1.01
F 0.11 -2.54 -1.94
H 1.33 -1.91 1.97
H 0.67 -0.31 1.55
H 2.15 -0.89 0.74
H -1.34 -2.58 -0.25
H 1.89 -1.82 -1.26

Changing bonds at start, saddle and product (Å; atoms numbered as listed): B1-N17 1.64, 1.74, 2.51; N18-C19 1.43, 2.40, 2.35; B1-N18 2.69, 2.46, 1.61